Computed reactions, easiest found (gas phase, electronic energies; closed-shell steps only; machine-learned potential)

reactant: CC1CON(C)SN1
product: C/N=[S+]/NC(C)C[O-]
barrier: 40.8 ± 2.1 kcal/mol
reaction energy: 36.6 ± 2.1 kcal/mol

reactant: CC1CON(C)SN1
product: C/N=S1/NC(C)CO1
barrier: 40.9 ± 2.1 kcal/mol
reaction energy: -13.1 ± 0.6 kcal/mol

reactant: CC1CON(C)SN1
product: C=NSNC(C)CO
barrier: 52.8 ± 0.6 kcal/mol
reaction energy: -28.2 ± 0.6 kcal/mol

reactant: CC1CON(C)SN1
product: CC1[CH-]O[NH+](C)SN1
barrier: 73.6 ± 0.6 kcal/mol
reaction energy: 73.2 ± 0.6 kcal/mol